Calculated reactions, lowest barriers found (electronic energies, gas phase; relative to separate molecules; products apart, ions in contact; closed-shell steps only)

Start: CC(C)(N=O)N=O
- CC(C)=NON=O: ΔE = -14.5 ± 0.5 kcal/mol; Ea = 16.9 ± 2.1 kcal/mol
- C=C(C)N=O.N=O: ΔE = 23.5 ± 0.5 kcal/mol; Ea = 43.0 ± 0.6 kcal/mol
Start: CC#C[C@@]1(F)NCCC[C@H]1C
- CC#CC1=NCCCC1C.F: ΔE = 11.4 ± 0.8 kcal/mol; Ea = 41.8 ± 0.8 kcal/mol
- C#CC.CC1CCCN=C1F: ΔE = 17.3 ± 0.8 kcal/mol; Ea = 76.0 ± 0.8 kcal/mol
- C/C=C1/N2CCC[C@@H](C)[C@@]12F: ΔE = 12.5 ± 0.8 kcal/mol; Ea = 92.0 ± 0.8 kcal/mol
- C=N[C@](F)(C#CC)[C@H](C)CC: ΔE = 20.6 ± 0.8 kcal/mol; Ea = 110.8 ± 0.8 kcal/mol
Start: C#CCC(=C)O.N/C=C\NO
- C#C/C=C(\O)CC(CN)NO: ΔE = -29.1 ± 0.8 kcal/mol; Ea = 31.8 ± 0.8 kcal/mol
- C#CCC(=O)CC([CH-][NH3+])NO: ΔE = 21.8 ± 0.8 kcal/mol; Ea = 43.0 ± 0.8 kcal/mol
Start: C[C@@H]1CCO[C@H]2C[C@@]12O
- C[C@@H]1CCO[C@@H](C)C1=O: ΔE = -25.5 ± 0.4 kcal/mol; Ea = 60.5 ± 2.1 kcal/mol
- CC1CCOCCC1=O: ΔE = -22.1 ± 0.4 kcal/mol; Ea = 68.2 ± 0.4 kcal/mol
- CC(CCO)C1(O)C=C1: ΔE = 28.9 ± 0.4 kcal/mol; Ea = 74.8 ± 0.4 kcal/mol
- C=C[C@@H](C)[C@]1(O)C[C@@H]1O: ΔE = 8.5 ± 0.4 kcal/mol; Ea = 77.2 ± 0.4 kcal/mol
- C[C@@H]1CCO[C@H]2C=C12.O: ΔE = 36.7 ± 0.4 kcal/mol; Ea = 79.0 ± 0.4 kcal/mol
- CC1CCOC2=C1C2.O: ΔE = 45.6 ± 0.4 kcal/mol; Ea = 89.3 ± 0.4 kcal/mol
- CCCCOC1CC1=O: ΔE = 23.0 ± 0.4 kcal/mol; Ea = 96.4 ± 0.4 kcal/mol
Start: CNCN(OBr)/C(C)=N/OC
- CN/C=[N+](O)/C(C)=N/OC.[Br-]: ΔE = -27.1 ± 0.8 kcal/mol; Ea = 18.6 ± 0.8 kcal/mol
- CNCN(O)/C(CBr)=N/OC: ΔE = -22.1 ± 0.8 kcal/mol; Ea = 58.0 ± 11.6 kcal/mol
Start: N[C@@H]1C(=O)CC[C@H]1Cl
- N=C1[C@H](O)CC[C@H]1Cl: ΔE = 8.9 ± 0.6 kcal/mol; Ea = 45.3 ± 0.6 kcal/mol
- Cl.NC1C=CCC1=O: ΔE = 19.6 ± 0.6 kcal/mol; Ea = 62.6 ± 0.6 kcal/mol
- [NH3+]C1C(=O)CC[C-]1Cl: ΔE = 59.0 ± 0.6 kcal/mol; Ea = 65.7 ± 0.6 kcal/mol
- NC1=C(O)CCC1Cl: ΔE = 4.6 ± 0.6 kcal/mol; Ea = 70.2 ± 0.6 kcal/mol
- O[C@@]12CC[C@@H](Cl)[C@@H]1N2: ΔE = 21.0 ± 0.6 kcal/mol; Ea = 70.8 ± 0.6 kcal/mol
- N[C@@H]1C(O)=CC[C@H]1Cl: ΔE = 8.3 ± 0.6 kcal/mol; Ea = 78.9 ± 0.6 kcal/mol
- CCC(Cl)C=N.[C-]#[O+]: ΔE = 18.5 ± 0.6 kcal/mol; Ea = 86.1 ± 0.6 kcal/mol
- N=CC(=O)CCCCl: ΔE = 15.0 ± 0.6 kcal/mol; Ea = 107.2 ± 0.6 kcal/mol